Easiest calculated reactions found for N#CCCCO, by partner (gas phase, no zero-point energy; relative to separate molecules; closed-shell steps only; machine-learned potential, ±3 kJ/mol)

| partner | products | barrier (kJ/mol) | reaction energy (kJ/mol) |
|---|---|---|---|
| formonitrile oxide | N#CCCCO/C=N\O | 110 | -112 |
| hydrogen chloride | N=C(Cl)CCCO | 117 | -8 |
| trimethylphosphine | CP(C)CC(=N)CCCO | 406 | -17 |
| ethanol | CCOC(=N)CCCO | 228 | -50 |
| formaldehyde oxide | OCCCC1=NCOO1 | -10 | -233 |
| methylamine | CNC(=N)CCCO | 224 | -50 |
| nitrone | CN1CN=C(CCCO)O1 | 70 | -91 |
| hydrogen cyanide | N=CN=C=CCCO | 199 | +73 |
| cyclopentadiene | OCCC=C=NC1CC=CC1 | 204 | +48 |
| 1-methoxybutadiene | CO/C=C/C(C)OCCCC#N | 187 | -60 |